Computed activation energies (gas phase, electronic energies; relative to separate molecules; ±0.9 kcal/mol)

# CC1=C(Br)CO1.N=C(CO)CO
1. C[C@@]1(N/C(=C\O)CO)OC[C@H]1Br; barrier 33.5 kcal/mol  (addition)
2. C[C@@H]1OC[C@@]1(Br)N/C(=C\O)CO; barrier 37.2 kcal/mol  (addition)
3. C/C(N=C(CO)CO)=C(\Br)CO; barrier 77.8 kcal/mol
4. C[C@@H]1OC[C@@]1(Br)OCC(=N)CO; barrier 80.6 kcal/mol  (addition)